Loss of isocyanic acid, calculated barrier and reaction energy (gas phase, electronic energies; products apart; closed-shell steps only; ±3 kJ/mol)

barrier, reaction energy in kJ/mol
- C[C@H](F)[C@](Br)(CN)C(N)=O → C[C@H](F)[C@H](Br)CN.N=C=O: 363, 69
- NC(=O)O/C(CC=S)=C(\N)Br → N/C(Br)=C(\O)CC=S.N=C=O: 220, 68
- CC(C)C(C)OC=N → CCC(C)C.N=C=O: 351, -23
- CSCC(C)C(=N)O → CCCSC.N=C=O: 355, 18